Lowest calculated barriers found (gas phase, electronic energies; products apart, ions in contact; closed-shell steps only)

**CSCC(=S)C(C)(C)N**
1. C=C(S)C(C)(C)N.C=S; Ea = 40 ± 1 kcal/mol, ΔE = +32 ± 1 kcal/mol
2. CSCC1(S)NC1(C)C; Ea = 47 ± 1 kcal/mol, ΔE = +13 ± 1 kcal/mol
3. CS/C=C(/S)C(C)(C)N; Ea = 57 ± 1 kcal/mol, ΔE = +7 ± 1 kcal/mol  ([1,3] hydrogen shift)
4. C=C(C)N.CSCC=S; Ea = 75 ± 1 kcal/mol, ΔE = +24 ± 1 kcal/mol


**O=C1C=PC1**
1. C=PC=C=O; Ea = 29 ± 1 kcal/mol, ΔE = +5 ± 1 kcal/mol  (ring opening)
2. OC12C#P1C2; Ea = 79 ± 1 kcal/mol, ΔE = +48 ± 1 kcal/mol
3. OC1=CP=C1; Ea = 81 ± 1 kcal/mol, ΔE = +37 ± 2 kcal/mol  ([1,5] hydrogen shift)
4. C1=P[C@H]2O[C@@H]12; Ea = 90 ± 2 kcal/mol, ΔE = +44 ± 1 kcal/mol


**CN1[C@H](Cl)CO[C@H]1N**
1. CN1C=COC1N.Cl; Ea = 31 ± 1 kcal/mol, ΔE = +22 ± 1 kcal/mol  (loss of hydrogen chloride)
2. CN1CCOC1=[NH2+].[Cl-]; Ea = 53 ± 1 kcal/mol, ΔE = -4 ± 1 kcal/mol  (loss of chloride)
3. CNC(Cl)COC=N; Ea = 59 ± 1 kcal/mol, ΔE = +8 ± 1 kcal/mol
4. CN(C=N)C(Cl)CO; Ea = 60 ± 1 kcal/mol, ΔE = +5 ± 1 kcal/mol
5. CN1C[C@H](Cl)O[C@H]1N; Ea = 62 ± 1 kcal/mol, ΔE = +2 ± 1 kcal/mol
6. C[n+]1ccoc1.N.[Cl-]; Ea = 68 ± 1 kcal/mol, ΔE = +28 ± 1 kcal/mol
7. C[NH+]1C=COC1N.[Cl-]; Ea = 82 ± 1 kcal/mol, ΔE = +36 ± 1 kcal/mol  (loss of chloride)


**CS/C(C)=C(/S)C(C)(F)Cl**
1. C=C(SC)C(=S)C(C)(F)Cl.[H][H]; Ea = 57 ± 1 kcal/mol, ΔE = +34 ± 1 kcal/mol  (loss of hydrogen)
2. CS[C@H](C)C(=S)[C@](C)(F)Cl; Ea = 57 ± 1 kcal/mol, ΔE = -3 ± 1 kcal/mol  ([1,3] hydrogen shift)
3. CSC(C)(F)/C(S)=C(\C)Cl; Ea = 59 ± 1 kcal/mol, ΔE = 0 ± 1 kcal/mol  ([1,3] shift of a group)
4. C=C(Cl)/C(S)=C(/C)SC.F; Ea = 64 ± 1 kcal/mol, ΔE = +12 ± 1 kcal/mol  (loss of hydrogen fluoride)
5. CS/C(C)=C(\Cl)C(C)(F)S; Ea = 68 ± 1 kcal/mol, ΔE = +3 ± 1 kcal/mol


**CC(=O)/[O+]=C(\C)C[Si](C)(C)Cl**
1. C=C(C)[O+](C(C)=O)[Si](C)(C)Cl; Ea = 32 ± 1 kcal/mol, ΔE = +3 ± 1 kcal/mol  ([1,3] shift of a group)


**CON(C)C(C)(N)NC#N**
1. CON(C)C(C)=N.N=C=N; Ea = 37 ± 1 kcal/mol, ΔE = +16 ± 1 kcal/mol
2. CON(C)/C(C)=N/C#N.N; Ea = 40 ± 1 kcal/mol, ΔE = +5 ± 1 kcal/mol  (loss of ammonia)
3. C=NC(C)(N)NC#N.CO; Ea = 58 ± 1 kcal/mol, ΔE = -15 ± 1 kcal/mol  (loss of methanol)
4. CON(C)C1(C)NC(=N)N1; Ea = 87 ± 1 kcal/mol, ΔE = +7 ± 1 kcal/mol